Calculated reactions (electronic energies, gas phase; reactants and products apart; ±0.03 eV)

reactant: C1CC([C:2]2=[CH:1]CC2)C1.c1c[cH:4]cn[cH:3]1
product: C1=C[C@@H:4]2C=N[C@H:3]1[C@H:1]1CC[C@:2]12C1CCC1
bonds: formed C1–C3, C2–C4
reaction energy: -0.43 eV
barrier: 1.26 eV

reactant: C1CC(C2=[CH:1]C[CH2:2]2)C1.c1c[cH:4][cH:3]cn1
product: C1=C[C@@H:4]([C@@H:1]2C[CH:2]=C2C2CCC2)[CH2:3]C=N1
bonds: broken C2–H5; formed C1–C4, H5–C3
reaction energy: 0.31 eV
barrier: 2.12 eV

reactant: C1CC(C2=[CH:1]C[CH2:2]2)C1.c1cc[cH:4][n:3]c1
product: C1=C[N:3]([CH:1]2C[CH:2]=C2C2CCC2)[CH2:4]C=C1
bonds: broken C2–H5; formed C1–N3, H5–C4
reaction energy: 0.58 eV
barrier: 2.62 eV

reactant: CC(=O)O[C:2]1=[CH:1]CC1.C[BH2:3]
product: CC(=O)O[C@H:2]1CC[C@@H:1]1[BH:3]C
bonds: broken B3–H4; formed C1–B3, C2–H4
reaction energy: -1.76 eV
barrier: -0.22 eV

reactant: C[BH2:3].C[C:2](=O)[O:1]C1=CCC1
product: C[BH:3][O:1]C1=CCC1.C[CH:2]=O
bonds: broken O1–C2, B3–H4; formed O1–B3, C2–H4
reaction energy: -1.26 eV
barrier: 0.49 eV

reactant: C1OC1[C:2]1=[CH:1]CC1.C[BH2:3]
product: C[BH:3][C@H:1]1CC[C@@H:2]1[C@H]1CO1
bonds: broken B3–H4; formed C1–B3, C2–H4
reaction energy: -1.57 eV
barrier: -0.26 eV

reactant: C1OC1[C:2]1=[CH:1]CC1.C[BH2:3]
product: C[BH:3][C:2]1(C2CO2)CC[CH2:1]1
bonds: broken B3–H4; formed C1–H4, C2–B3
reaction energy: -1.58 eV
barrier: -0.22 eV

reactant: C1=C([CH:1]2O[CH2:2]2)CC1.C[BH2:3]
product: C[BH:3][CH2:2]O[CH2:1]C1=CCC1
bonds: broken C1–C2, B3–H4; formed C1–H4, C2–B3
reaction energy: -1.40 eV
barrier: 1.24 eV

reactant: C1OC1C1=[CH:1][CH2:2]C1.C[BH2:3]
product: C[BH:3]/[CH:1]=C(\C[CH3:2])C1CO1
bonds: broken C1–C2, B3–H4; formed C1–B3, C2–H4
reaction energy: -2.01 eV
barrier: 1.87 eV

reactant: B[CH3:3].C1OC1[C:2]1=[CH:1]CC1
product: B[CH2:3][C@H:1]1CC[C@@H:2]1[C@H]1CO1
bonds: broken C3–H4; formed C1–C3, C2–H4
reaction energy: -1.08 eV
barrier: 3.30 eV

reactant: Oc1c[cH:4]cc[cH:3]1.c1coc([C:2]2=[CH:1]CC2)c1
product: OC1=C[C@@H:4]2C=C[C@H:3]1[C@:2]1(c3ccco3)CC[C@@H:1]12
bonds: formed C1–C4, C2–C3
reaction energy: -0.04 eV
barrier: 1.43 eV